Calculated reaction path (gas phase, no zero-point energy; ±1.8 kJ/mol)

FCC1=NC1Br → Br.F/C=C1C=N/1 (loss of hydrogen bromide)

9
reactant, positions in Å
F 1.17 -2.08 0.35
C 0.24 -1.34 -0.33
C 0.13 0.01 0.24
N 0.65 0.77 1.11
C -0.42 1.33 0.21
Br 0.11 2.58 -1.15
H -0.73 -1.85 -0.27
H 0.53 -1.27 -1.38
H -1.37 1.60 0.64

9
transition state, 205 kJ/mol above the reactant
F 1.18 -2.06 -0.14
C 0.15 -1.20 -0.31
C -0.02 -0.21 0.65
N 0.65 0.67 1.46
C -0.43 1.08 0.83
Br 0.23 1.43 -1.95
H -0.73 -1.67 -0.73
H 0.37 -0.22 -1.15
H -1.11 1.91 0.76

9
product, 128 kJ/mol relative to the reactant
F 1.11 -2.25 0.14
C 0.06 -1.42 -0.03
C -0.01 -0.27 0.61
N 0.67 0.64 1.53
C -0.45 0.98 1.03
Br 0.34 1.63 -2.49
H -0.71 -1.80 -0.69
H 0.45 0.44 -1.73
H -1.16 1.79 1.05

Bond lengths, start to saddle to product (Å; atoms in order): C2–H8 1.09, 1.31, 2.55; C5–Br6 1.92, 2.88, 3.67; Br6–H8 3.88, 1.84, 1.42